Reactions found by calculation (electronic energies, gas phase; relative to separate molecules; machine-learned potential, ±0.8 kcal/mol)

O=C1O[C:1](=[O:2])C=C1F.[ClH:3]>>O=C1O[C:1]([OH:2])([Cl:3])C=C1F
broken Cl3–H4; formed C1–Cl3, O2–H4
activation energy 29.0 kcal/mol   energy change 1.7 kcal/mol

O=C1C=C(F)[C:2](=[O:1])O1.[ClH:3]>>O=C1C=C(F)[C:2]([OH:1])([Cl:3])O1
broken Cl3–H4; formed O1–H4, C2–Cl3
activation energy 29.2 kcal/mol   energy change 0.4 kcal/mol

O=C1C(F)=C[C:2](=O)[O:1]1.[ClH:3]>>O=C(/C(F)=C\[C:2](=O)[Cl:3])[OH:1]
broken O1–C2, Cl3–H4; formed O1–H4, C2–Cl3
activation energy 35.7 kcal/mol   energy change 0.5 kcal/mol

O=C1C=C(F)[C:1](=O)[O:2]1.[ClH:3]>>O=C(/C=C(/F)[C:1](=O)[Cl:3])[OH:2]
broken C1–O2, Cl3–H4; formed C1–Cl3, O2–H4
activation energy 37.3 kcal/mol   energy change 0.4 kcal/mol

O=C1OC(=O)[C:2](F)=[CH:1]1.[ClH:3]>>O=C1OC(=O)[C:2](F)([Cl:3])[CH2:1]1
broken Cl3–H4; formed C1–H4, C2–Cl3
activation energy 48.3 kcal/mol   energy change -13.6 kcal/mol

* * *

O=C1C=C(C(F)F)[C:2](=[O:1])O1.[FH:3]>>O=C1C=C(C(F)F)[C:2]([OH:1])([F:3])O1
broken F3–H4; formed O1–H4, C2–F3
activation energy 36.5 kcal/mol   energy change -2.6 kcal/mol

O=C1C(C(F)F)=C[C:2](=O)[O:1]1.[FH:3]>>O=C(/C(=C\[C:2](=O)[F:3])C(F)F)[OH:1]
broken O1–C2, F3–H4; formed O1–H4, C2–F3
activation energy 38.4 kcal/mol   energy change -2.5 kcal/mol

O=C1O[C:1](=[O:2])C=C1C(F)F.[FH:3]>>O=C1O[C:1]([OH:2])([F:3])C=C1C(F)F
broken F3–H4; formed C1–F3, O2–H4
activation energy 39.5 kcal/mol   energy change -3.0 kcal/mol

O=C1C=C(C(F)F)[C:1](=O)[O:2]1.[FH:3]>>O=C(/C=C(/C(F)F)[C:1](=O)[F:3])[OH:2]
broken C1–O2, F3–H4; formed C1–F3, O2–H4
activation energy 40.9 kcal/mol   energy change -2.1 kcal/mol

O=C1OC(=O)[C:2](C(F)F)=[CH:1]1.[FH:3]>>O=C1OC(=O)[C:2](C(F)F)([F:3])[CH2:1]1
broken F3–H4; formed C1–H4, C2–F3
activation energy 54.3 kcal/mol   energy change -9.0 kcal/mol

O=C1OC(=O)[C:2](C(F)F)=[CH:1]1.[FH:3]>>O=C1OC(=O)[C@H:2](C(F)F)[C@H:1]1[F:3]
broken F3–H4; formed C1–F3, C2–H4
activation energy 54.5 kcal/mol   energy change -7.3 kcal/mol

* * *

C1=[CH:3]C[CH:4]=C1.CS[C:2]1=[CH:1]C(=O)OC1=O>>CS[C@@:2]12C(=O)OC(=O)[C@@H:1]1[C@H:4]1C=C[C@@H:3]2C1
formed C1–C4, C2–C3
activation energy 12.1 kcal/mol   energy change -27.8 kcal/mol

C1=C[CH:4]=C[CH2:3]1.CSC1=C[C:1](=[O:2])OC1=O>>CSC1=C[C:1]([OH:2])([CH:4]2C=C[CH:3]=C2)OC1=O
broken C3–H5; formed C1–C4, O2–H5
activation energy 33.3 kcal/mol   energy change -6.9 kcal/mol

C1=C[CH:4]=[CH:3]C1.CS[C:2]1=CC(=[O:1])OC1=O>>CS[C@@:2]12C=C(OC1=O)[O:1][C@H:3]1CC=C[C@@H:4]21
formed O1–C3, C2–C4
activation energy 61.4 kcal/mol   energy change 51.9 kcal/mol